Computed reactions, easiest found (gas phase, electronic energies; products apart; closed-shell steps only)

reaction, barrier, reaction energy (kcal/mol)
CSC(F)(Br)c1cc[nH]c1>>CSC(F)(Br)C1=CC=NC1,50.4 ± 0.7,15.5 ± 0.7
CSC(F)(Br)c1cc[nH]c1>>CSC(F)(Br)C1=CCN=C1,50.5 ± 0.7,15.9 ± 0.7
CSC(F)(Br)c1cc[nH]c1>>C=S.F/C(Br)=C1/C=CNC1,58.4 ± 0.7,50.9 ± 0.8
CSC(F)(Br)c1cc[nH]c1>>CSC1NC=C/C1=C(\F)Br,65.8 ± 2.2,21.5 ± 0.7
B[C@H]1/C(=C(\C)OC)[C@@H]1N>>[BH2-]=C/C(C=[NH2+])=C(\C)OC,23.1 ± 0.6,2.3 ± 0.6
CC(Br)=C=C=C(C)ON>>CC#C/C=C(/C)Br.N=O,46.9 ± 0.6,17.0 ± 0.6
CC(Br)=C=C=C(C)ON>>CC#C/C=C(\C)Br.N=O,47.1 ± 0.6,16.8 ± 0.6
CC(Br)=C=C=C(C)ON>>C=C(C#CC(C)Br)ON,61.0 ± 0.7,-3.7 ± 0.7
CC(Br)=C=C=C(C)ON>>C=C(Br)C#CC(C)ON,68.0 ± 0.6,-0.9 ± 0.7